Isomers by computed energy, kcal/mol (electronic energies, gas phase; best shapes found; ±0.5 kcal/mol)

isomer,energy
FC1(F)C=NCS1,0.0
C=NC(F)C(F)=S,20.4
C=NC1SC1(F)F,22.8
[C-]#[N+]CSC(F)F,24.6
FC1(F)[CH-][NH+]=CS1,26.6

---

isomer,energy
NSNCCC=C=O,0.0
NSNCC1CC1=O,18.8
NSNCC1C=C1O,40.2

---

isomer,energy
C=C1NN=C(F)S1,0.0
C=C1N=NC(F)S1,3.8
FC1N=NC=CS1,9.6
N=C(F)SC1C=N1,17.2
FC1=NN2CC2S1,18.2
F[C@]12C[C@H](N=N1)S2,21.1
C=C/N=N\C(F)=S,27.3

---

isomer,energy
N=NCCOC=S,0.0
C=NNSCC=O,0.8
N=NCOCC=S,15.4
C=NNSC1CO1,24.5